Calculated barriers (electronic energies, gas phase; closed-shell steps only; machine-learned potential, ±1.7 kJ/mol)

CC(C)(CO)[C@@:2]1([OH:3])C[C@H:1]1C → CC(C)(CO)[C:2](C[CH2:1]C)=[O:3] (rearrangement): broken C1-C2, O3-H4; formed C1-H4; activation energy 282 kJ/mol

C[C@@H]1[CH2:1][C@@:2]1(C(C)(C)CO)[OH:3] → CC([CH3:1])[C:2](C(C)(C)CO)=[O:3] (rearrangement): broken C1-C2, O3-H4; formed C1-H4; activation energy 284 kJ/mol

CC(C)(CO)[C@@:2]1([OH:3])C[C@H:1]1C → CC(C)(CO)[C:2]1=[C:1](C)C1.[OH2:3] (loss of water): broken C1-H4, C2-O3; formed O3-H4; activation energy 334 kJ/mol

C[C@@H]1C[C@]1(O)[C:1](C)(C)[CH2:2][OH:3] → C[C@@H]1C[C@]1(O)[CH:1](C)C.[CH2:2]=[O:3] (loss of formaldehyde): broken C1-C2, O3-H4; formed C1-H4; activation energy 401 kJ/mol